Calculated start, saddle point and product (gas phase, no zero-point energy; ±0.5 kcal/mol)

CC(O)N(C)CF → CC=O.CNCF (loss of acetaldehyde)

Start (Å)
C 0.39 1.75 -0.65
C -0.57 0.71 -0.12
O -1.74 0.67 -0.90
N 0.02 -0.62 -0.09
C 1.37 -0.68 0.45
C -0.83 -1.59 0.49
F -0.96 -1.40 1.89
H 1.22 1.94 0.03
H 0.80 1.43 -1.61
H -0.15 2.68 -0.80
H -0.92 1.01 0.88
H -1.48 0.37 -1.78
H 2.07 -0.16 -0.19
H 1.68 -1.73 0.50
H 1.44 -0.27 1.46
H -0.41 -2.58 0.36
H -1.83 -1.51 0.08

Saddle point (Å), 42.3 kcal/mol above the start
C 0.30 1.93 -0.22
C -0.76 0.85 -0.22
O -1.44 0.67 -1.37
N -0.12 -0.61 -0.18
C 1.33 -0.79 -0.15
C -0.84 -1.49 0.71
F -0.47 -1.23 2.01
H 0.92 1.91 0.67
H 0.91 1.86 -1.12
H -0.23 2.88 -0.26
H -1.37 0.92 0.69
H -0.70 -0.51 -1.21
H 1.78 -0.21 -0.94
H 1.56 -1.85 -0.31
H 1.73 -0.48 0.82
H -0.60 -2.52 0.49
H -1.90 -1.29 0.60

Product (Å), +10.3 kcal/mol from the start
C -0.33 2.40 0.07
C -1.58 1.59 -0.06
O -1.85 0.90 -1.02
N 0.49 -0.96 -0.38
C 1.75 -1.65 -0.51
C -0.41 -1.38 0.60
F -0.40 -0.50 1.72
H 0.25 1.99 0.89
H 0.24 2.37 -0.85
H -0.59 3.43 0.33
H -2.28 1.64 0.79
H 0.06 -0.64 -1.23
H 2.37 -1.12 -1.23
H 1.65 -2.69 -0.83
H 2.28 -1.63 0.44
H -0.15 -2.35 1.02
H -1.43 -1.37 0.24

Changing bonds at start, saddle and product (Å; atoms numbered as listed): C2–N4 1.46, 1.59, 3.30; O3–H12 0.96, 1.40, 2.46; N4–H12 2.47, 1.18, 1.00